Addition: 10 computed examples (electronic energies, gas phase; relative to separate molecules; closed-shell steps only; machine-learned potential)

(barrier, reaction energy; kcal/mol)
- S=C1C=CCO1.[SiH3]C1CN1 → SC1=C[C@@H]([SiH2][C@@H]2CN2)CO1: 56.1 ± 0.7, -12.5 ± 0.7
- C#CC(=C)SN.COP(C)C=O → C#CC(C)(CP(C=O)OC)SN: 88.7 ± 0.9, -23.6 ± 0.8
- C#CC12CN1C2.C=CC1=CN1 → C=CC1=NC1C(=C)C12CN1C2: 13.3 ± 0.8, -75.3 ± 0.8
- C=CC(C)(F)Cl.N#CC([SiH3])Br → C[C@@H](N=C=C([SiH3])Br)[C@@](C)(F)Cl: 36.7 ± 0.8, -4.3 ± 0.8
- C=C(C)POC.CP1CNCO1 → COPC(C)(C)N1COP(C)C1: 58.2 ± 0.8, -13.4 ± 0.8
- C/N=C(\Cl)NN.C[C@@]12C=C[C@@H]1C2 → C=N[C@](Cl)(NN)[C@H]1C[C@@H]2C[C@@]21C: 28.5 ± 0.8, -31.5 ± 0.8
- C=CNC(F)F.COC(C)(C)C → COC(C)(C)CC(C)NC(F)F: 86.3 ± 0.9, -21.1 ± 0.8
- C=NCNOC.CO/C(F)=N\O → CON/C=N/CC(F)(NO)OC: 45.1 ± 2.2, -30.5 ± 0.8
- C=C(C)/C=C\O.CC(F)S → C=C(C)C[C@@H](O)S[C@@H](C)F: 40.9 ± 0.7, -19.8 ± 0.7
- BrC1=CC12CC2.O/C=C/Cl → O=C[C@@H](Cl)[C@@H]1[C@@H](Br)C12CC2: 13.3 ± 0.7, -63.8 ± 0.7